Calculated relative energies of isomers, kJ/mol (electronic energies, gas phase; best shapes found; from a machine-learned potential, ±2 kJ/mol)

isomer,energy
C=C(C)C(=N)CCl,0
CC(C)=C(Cl)C=N,3
C=C(C)C1(Cl)CN1,82

---

isomer,energy
CC/C=C/N=C/N,0
C/C=C\C=N\CN,48
CC=C=CNCN,124
CC1C=CN1CN,125

---

isomer,energy
C/C=C\N=C\OC,0
C=C/C=N\COC,67
C=N/C=C\COC,79

---

isomer,energy
CS/C=C\C=N,0
CC(C=N)C=S,8
CSC1C=CN1,85
C=[S+][CH-]/C=C\N,120